Substituent effects on [R]CC(=O)F with silane (addition), computed (electronic energies, gas phase; relative to separate molecules; lowest routes found; machine-learned potential)

R = methoxycarbonyl: COC(=O)CC(=O)F.[SiH4] → COC(=O)CC(F)O[SiH3]

| R | barrier (kJ/mol) | reaction energy (kJ/mol) |
|---|---|---|
| nitro | 153 ± 2 | -155 ± 2 |
| 4-cyanophenyl | 156 ± 4 | -136 ± 4 |
| hydroxy | 157 ± 2 | -134 ± 2 |
| methylsulfonyl | 160 ± 3 | -145 ± 3 |
| acetamido | 160 ± 3 | -136 ± 3 |
| cyano | 161 ± 2 | -147 ± 2 |
| amino | 162 ± 2 | -129 ± 2 |
| fluoro | 162 ± 2 | -141 ± 2 |
| cyclobutyl | 167 ± 3 | -126 ± 3 |
| chloromethyl | 167 ± 2 | -134 ± 2 |
| chloro | 167 ± 2 | -143 ± 2 |
| dimethylphosphino | 168 ± 2 | -126 ± 2 |
| hydroxymethyl | 168 ± 2 | -123 ± 2 |
| ethyl | 169 ± 2 | -126 ± 2 |
| acetoxy | 169 ± 3 | -135 ± 3 |
| H | 169 ± 1 | -127 ± 1 |
| carbamoyl | 171 ± 2 | -131 ± 2 |
| dimethylamino | 172 ± 2 | -130 ± 2 |
| methylthio | 172 ± 2 | -129 ± 2 |
| propargyl | 175 ± 2 | -130 ± 2 |
| methoxycarbonyl | 176 ± 3 | -140 ± 3 |
| dihydroxyboryl | 184 ± 2 | -120 ± 2 |